Computed reactant, transition state and product (electronic energies, gas phase; ±0.7 kcal/mol)

CC(CN)(NO)OCO → C=O.CC(O)(CN)NO (loss of formaldehyde)

Reactant (Å):
C 0.7 1.7 0.5
C -0.1 0.6 -0.1
C 0.8 -0.6 -0.6
N 0.1 -1.6 -1.3
N -0.9 1.1 -1.2
O 0.0 1.5 -2.3
O -1.1 0.1 0.8
C -0.7 -0.6 1.9
O -0.7 -2.0 1.6
H 0.0 2.5 0.8
H 1.4 2.1 -0.2
H 1.3 1.4 1.4
H 1.4 -0.9 0.3
H 1.5 -0.1 -1.3
H -0.3 -2.3 -0.6
H 0.7 -2.1 -1.9
H -1.3 0.2 -1.6
H -0.3 2.4 -2.4
H -1.4 -0.4 2.7
H 0.3 -0.4 2.2
H -1.7 -2.3 1.5

Transition state (Å), 45.5 kcal/mol above it:
C 0.6 1.7 0.5
C -0.1 0.5 -0.1
C 0.9 -0.6 -0.5
N 0.2 -1.7 -1.1
N -1.0 0.9 -1.3
O -0.1 1.4 -2.3
O -1.1 0.0 0.8
C -0.6 -0.8 2.1
O -1.0 -2.0 1.7
H -0.2 2.5 0.7
H 1.2 2.2 -0.3
H 1.1 1.5 1.3
H 1.5 -0.8 0.3
H 1.5 -0.2 -1.3
H -0.0 -2.4 -0.3
H 0.7 -2.2 -1.8
H -1.3 0.0 -1.6
H -0.5 2.2 -2.5
H -1.2 -0.3 2.9
H 0.5 -0.6 2.2
H -1.3 -1.1 0.7

Product (Å), at +7.1 kcal/mol:
C 0.6 1.9 0.3
C -0.2 0.7 -0.3
C 0.7 -0.5 -0.5
N -0.2 -1.7 -0.8
N -0.9 1.1 -1.5
O 0.1 1.2 -2.6
O -1.2 0.3 0.6
C -0.3 -1.4 2.8
O 0.0 -2.4 2.2
H -0.1 2.7 0.5
H 1.3 2.2 -0.5
H 1.1 1.6 1.2
H 1.3 -0.7 0.4
H 1.4 -0.3 -1.3
H 0.0 -2.5 -0.2
H -0.1 -2.0 -1.8
H -1.5 0.3 -1.8
H -0.1 2.1 -2.9
H -1.3 -1.2 3.2
H 0.4 -0.5 2.9
H -1.5 -0.5 0.3

Bond lengths, start to saddle to product (Å; atoms in order): O7–C8 1.39, 1.61, 2.90; O9–H21 0.96, 1.36, 3.00; O7–H21 2.56, 1.16, 0.97


N#C[Si@@](F)(/C=C/O)[C@@H]1S[C@@H]1N → N#C[Si](F)(/C=C/O)S/C=C\N

Reactant (Å):
N -1.4 -0.3 -2.8
C -0.9 -0.6 -1.8
Si -0.0 -0.9 -0.2
F 0.1 -2.5 0.0
C 1.7 -0.2 -0.2
C 2.7 -1.0 -0.1
O 4.0 -0.7 -0.2
C -1.1 -0.2 1.2
S -2.9 -0.5 1.0
C -1.9 1.0 1.1
N -1.8 1.9 -0.1
H 1.8 0.8 -0.4
H 2.6 -2.1 -0.0
H 4.1 0.3 -0.3
H -0.7 -0.4 2.2
H -2.0 1.6 2.0
H -1.9 1.4 -0.9
H -2.5 2.6 -0.0

Transition state (Å), 22.8 kcal/mol above it:
N -1.2 0.1 -2.8
C -0.8 -0.4 -1.8
Si -0.1 -0.9 -0.2
F 0.0 -2.5 -0.0
C 1.6 -0.3 -0.2
C 2.7 -1.2 -0.0
O 4.0 -0.9 0.0
C -1.1 -0.1 1.1
S -2.6 -1.1 0.7
C -1.6 1.3 1.0
N -2.1 1.8 -0.1
H 1.9 0.7 -0.3
H 2.5 -2.3 0.1
H 4.1 0.1 -0.1
H -0.8 -0.2 2.1
H -1.6 1.9 1.8
H -2.3 1.2 -0.9
H -2.5 2.7 -0.1

Product (Å), at -17.4 kcal/mol:
N -0.7 0.8 -2.7
C -0.4 0.0 -1.9
Si -0.0 -1.1 -0.5
F -0.0 -2.6 -1.1
C 1.6 -0.8 0.2
C 2.6 -1.7 0.2
O 3.8 -1.6 0.7
C -1.2 0.7 1.3
S -1.6 -1.0 0.9
C -1.8 1.8 0.7
N -2.8 1.7 -0.2
H 1.9 0.2 0.6
H 2.4 -2.7 -0.1
H 3.9 -0.7 1.0
H -0.4 0.9 2.0
H -1.5 2.8 1.0
H -2.9 0.8 -0.7
H -2.9 2.5 -0.9

Changing bonds at start, saddle and product (Å; atoms numbered as listed): Si3–C8 1.84, 1.86, 2.76; S9–C10 1.85, 2.63, 2.74; Si3–S9 3.13, 2.67, 2.10